Loss of hydrogen, calculated (electronic energies, gas phase; products apart; closed-shell steps only; from a machine-learned potential, ±0.5 kcal/mol)

(barrier, reaction energy; kcal/mol)
[BH3-][NH2+]CC(=O)O → O=C1C[NH2+][BH2-]O1.[H][H]: 48, -7
C=C=C(N)O → C#CC(N)=O.[H][H]: 54, 12
CCOPO → CCOP=O.[H][H]: 60, 7
CC(CF)=C(N)N → C=C(CF)C(=N)N.[H][H]: 63, 28
NOC(CO)CO → NOC(C=O)CO.[H][H]: 97, 30
CB(C)C(C)CN → CB(C)C(C)C=N.[H][H]: 103, 29